Calculated reactions (electronic energies, gas phase; relative to separate molecules; closed-shell steps only; machine-learned potential)

Reactions of C/[S+]=C(/COC(F)(F)F)OC(C)(C)C

| product | barrier (kcal/mol) |
|---|---|
| C/[S+]=C(\COC(F)(F)F)[O+](C)[C-](C)C | 117.3 ± 2.2 |

Reactions of C/C(=N\N(C)C)C(C)(C)O

| product | barrier (kcal/mol) |
|---|---|
| C=C(C)/C(C)=N/N(C)C.O | 70.4 ± 0.7 |
| [CH2-][NH+](C)/N=C(\C)C(C)(C)O | 84.7 ± 0.7 |
| C.CC(=O)/C(C)=N/N(C)C | 91.2 ± 0.7 |

Reactions of CCC1CNCC(=O)C1

| product | barrier (kcal/mol) |
|---|---|
| CC[C@H]1CN2C[C@@]2(O)C1 | 65.0 ± 0.6 |
| CCC1CNC=C(O)C1 | 69.7 ± 0.6 |
| C=C(O)CC(C=N)CC | 76.6 ± 0.7 |
| C=NCC(CC)CC=O | 88.3 ± 2.1 |
| C=NCC(=O)CCCC | 110.3 ± 0.7 |

Reactions of C#CS[C@](C)(N)[C@@H](C)O

| product | barrier (kcal/mol) |
|---|---|
| C=C=S.CC(=N)C(C)O | 25.9 ± 0.6 |
| C=C(N)C(C)O.C=C=S | 37.6 ± 0.6 |
| C[C@H]1OC[C]S[C@]1(C)N | 64.1 ± 0.7 |
| C#CSC(C)(N)C=C.O | 71.2 ± 0.6 |

Reactions of N/N=C(/N)CCl.O=CC=C=S

| product | barrier (kcal/mol) |
|---|---|
| NN(C(=[NH2+])CCl)/C([S-])=C/C=O | 0.2 ± 0.8 |
| C#CS.N/N=C(\CCl)NC=O | 41.0 ± 0.8 |
| N=C(CCl)N(N)C(C=O)C=S | 44.2 ± 2.1 |

Reactions of C=CC(=C=O)/C=N/N

| product | barrier (kcal/mol) |
|---|---|
| C=CC(=C=O)C#N.N | 54.8 ± 0.6 |
| C=CC(=C=NN)C=O | 55.2 ± 0.6 |

Reactions of CO[C@](C)(Cl)[C@@]1(N)CON1

| product | barrier (kcal/mol) |
|---|---|
| COC(C)(Cl)C(=N)CON | 45.9 ± 2.1 |

Reactions of C=C1C(=S)[C@H](C)[C@]1(N)OC

| product | barrier (kcal/mol) |
|---|---|
| C=C(C(=N)OC)/C(S)=C\C | 35.0 ± 0.7 |
| C=C=C1S[C@@](N)(OC)[C@H]1C | 37.7 ± 0.7 |
| C=O.CC1=C(N)C(C)C1=S | 41.4 ± 0.7 |